Computed reactant, transition state and product (gas phase, electronic energies; ±0.02 eV)

C=C(C)/C(Cl)=C(\C)N → CC1=C(Cl)C(C)(N)C1 (ring closure (ring of 4))

Start (Å)
C 0.893 1.434 -1.080
C 0.405 0.189 -1.148
C 0.920 -0.808 -2.146
C -0.665 -0.252 -0.241
Cl -2.026 -1.022 -1.036
C -0.721 -0.110 1.099
C 0.402 0.453 1.916
N -1.846 -0.436 1.840
H 0.485 2.162 -0.394
H 1.709 1.744 -1.718
H 1.290 -1.702 -1.641
H 1.725 -0.376 -2.736
H 0.127 -1.126 -2.822
H 0.572 -0.184 2.785
H 0.147 1.448 2.283
H 1.320 0.516 1.344
H -2.522 -1.012 1.366
H -1.658 -0.736 2.780

Saddle point (Å), 1.60 eV above the start
C 0.328 1.240 -0.665
C 0.213 -0.094 -1.169
C 0.835 -0.658 -2.401
C -0.509 -0.723 -0.202
Cl -1.531 -2.130 -0.385
C -0.483 0.069 0.997
C 0.736 0.134 1.877
N -1.655 0.305 1.665
H -0.570 1.828 -0.541
H 1.245 1.811 -0.795
H 0.956 -1.737 -2.332
H 1.812 -0.200 -2.565
H 0.225 -0.437 -3.278
H 0.657 -0.633 2.655
H 0.814 1.104 2.367
H 1.636 -0.044 1.299
H -2.509 -0.033 1.259
H -1.644 0.384 2.666

Product (Å), 0.34 eV from the start
C 0.231 1.050 -0.378
C 0.168 -0.266 -1.141
C 0.484 -0.625 -2.542
C -0.253 -0.928 -0.059
Cl -0.668 -2.568 0.235
C -0.235 0.258 0.891
C 0.787 0.159 2.002
N -1.496 0.727 1.431
H -0.487 1.805 -0.697
H 1.222 1.497 -0.293
H 0.332 -1.689 -2.711
H 1.520 -0.380 -2.778
H -0.146 -0.068 -3.236
H 0.483 -0.595 2.729
H 0.875 1.117 2.513
H 1.759 -0.129 1.604
H -2.211 0.716 0.714
H -1.810 0.105 2.167

Changing bonds at start, saddle and product (Å; atoms numbered as listed): C1-C6 3.12, 2.19, 1.57